Calculated barriers (gas phase, electronic energies; relative to separate molecules; from a machine-learned potential, ±3 kJ/mol)

Reactant: C/N=c1\ccoo1.PC1=CCC1
Product: C=NC1(C2(P)CCC2)C=COO1
Barrier: 161 kJ/mol

Reactant: C=CC(C)=C=NC1C=C1
Product: CC1=CC[C@H]2[C@H]3N=C1[C@@H]23
Barrier: 177 kJ/mol

Reactant: C=CC(C)=C=NC1C=C1
Product: C/C(C#N)=C/CC1C=C1
Barrier: 209 kJ/mol

Reactant: C=CC(C)=C=NC1C=C1
Product: C/C=C(/C)C1=NC12C=C2
Barrier: 314 kJ/mol

Reactant: CC(C)SCC(C)(N)O
Product: CC(=O)CSC(C)C.N
Barrier: 163 kJ/mol

Reactant: CC(C)SCC(C)(N)O
Product: CC(=N)CSC(C)C.O
Barrier: 243 kJ/mol

Reactant: CC(C)SCC(C)(N)O
Product: C=C(O)CSC(C)C.N
Barrier: 318 kJ/mol

Reactant: N=C/C(Cl)=C/O.NC(S)OC=O
Product: N=C[C@](Cl)(C=O)[C@H](O)O[C@H](N)S
Barrier: 129 kJ/mol

Reactant: N=C/C(Cl)=C/O.NC(S)OC=O
Product: N=C/C(Cl)=C/O[C@H](O)O[C@H](N)S
Barrier: 145 kJ/mol

Reactant: N=C/C(Cl)=C/O.NC(S)OC=O
Product: N=C[C@](Cl)(C=O)OCO[C@H](N)S
Barrier: 301 kJ/mol